Isomers by computed energy, kcal/mol (gas phase, electronic energies; best shapes found; ±0.7 kcal/mol)

C[C@@H]1C(O)=C[C@H](Cl)C1(C)C < CCC(C)(C)C(Cl)C=C=O < CCC(C)(C)C(Cl)C#CO
0.0, 15.0, 45.6